Calculated barriers (gas phase, electronic energies; from a machine-learned potential)

**CCN(C)C1CP(C)C=N1**
- C/C=N\C.CP1CC=NC1: barrier 44.7 ± 0.7 kcal/mol
- C=NCC.CP1CC=NC1: barrier 60.1 ± 0.7 kcal/mol
- C.CCN(C)C1=NC=PC1: barrier 65.8 ± 0.7 kcal/mol
- CCN(C)C1=[NH+][CH-]P(C)C1: barrier 69.1 ± 0.7 kcal/mol
- CCN(C)/C(C)=N/C=P\C: barrier 94.8 ± 0.7 kcal/mol
- CN1CC[C@@H]2N[C@H]1CP2C: barrier 99.4 ± 0.8 kcal/mol


**CCC/C(C)=C(\S)N=O**
- C=C(CCC)/C(S)=N\O: barrier 28.7 ± 0.6 kcal/mol
- CCCC(C)C(=S)N=O: barrier 64.4 ± 2.1 kcal/mol